[R]C(=N)CC(C)C: calculated barriers for 6 substituents R (gas phase, no zero-point energy; products apart; closed-shell steps only; lowest routes found; machine-learned potential)

R = 2-oxopropyl: CC(=O)CC(=N)CC(C)C → CC(=O)CC#N.CC(C)C

barrier, reaction energy (kcal/mol)
R = H, 101.5 ± 0.5, 8.1 ± 0.4
R = 2-oxopropyl, 101.9 ± 0.7, 8.4 ± 0.7
R = bromo, 102.1 ± 0.6, 23.1 ± 0.5
R = acetyl, 102.3 ± 0.6, 14.7 ± 0.6
R = propargyl, 105.3 ± 2.1, 10.3 ± 0.6
R = methoxycarbonyl, 105.7 ± 0.7, 16.4 ± 0.7